Isomers by computed energy, kcal/mol (gas phase, no zero-point energy; best shapes found; ±0.6 kcal/mol)

| isomer | energy |
|---|---|
| CC[C@@H](O)C[C@H](F)C#N | 0 |
| CCC1CC/C(=N/F)O1 | 34 |
| CCC(O)CC=C=NF | 68 |

| isomer | energy |
|---|---|
| CC=C=C(C)C(=N)CO | 0 |
| C=C(C#CC)C(N)CO | 9 |
| CC#C[C@@]1(C)N[C@@H]1CO | 20 |
| C/C=C1/N2[C@H](CO)[C@@]12C | 33 |
| CC#C[C-](C)/[NH+]=C\CO | 37 |